Computed reactions and their energies (gas phase, no zero-point energy; products apart; ±0.6 kcal/mol)

{"reactant": "C#CC(=C=CC)N(C)N", "reactions_kcal_mol": [{"product": "C#CC#CCC.CN=N", "reaction_energy": 10.2}, {"product": "C/C=C1/C=C=C1N(C)N", "reaction_energy": 21.1, "type": "ring closure (ring of 4)"}, {"product": "C=C=C=C=CC.C=NN", "reaction_energy": 14.4}, {"product": "C#CC(=C=CC)N=C.N", "reaction_energy": -8.6, "type": "loss of ammonia"}]}


{"reactant": "N[C@]12COC[C@H]1O2", "reactions_kcal_mol": [{"product": "N=C1COCC1O", "reaction_energy": -11.4}, {"product": "NC1=COCC1O", "reaction_energy": -9.7}, {"product": "C=COCC(N)=O", "reaction_energy": -23.3}, {"product": "NC1(O)C=COC1", "reaction_energy": -14.2}]}